Calculated reactions, lowest barriers found (electronic energies, gas phase; reactants and products apart; closed-shell steps only)

C=C1CC(=C(O)O)C1
* C=C1CC(=C=O)C1.O, activation energy 48.3 ± 0.3 kcal/mol, ΔE +13.3 ± 0.3 kcal/mol  (loss of water)
* C=C1CC(C(=O)O)C1, activation energy 51.3 ± 0.3 kcal/mol, ΔE -28.5 ± 0.3 kcal/mol  ([1,3] hydrogen shift)
* OC1(O)C[C@]23C[C@]12C3, activation energy 69.6 ± 0.4 kcal/mol, ΔE +22.4 ± 0.3 kcal/mol
* OC(O)=C1C[C@@H]2C[C@H]12, activation energy 70.1 ± 0.4 kcal/mol, ΔE +7.5 ± 0.3 kcal/mol

NCC[SiH3].O=Cc1ccco1
* OC(NCC[SiH3])c1ccco1, activation energy 29.3 ± 0.8 kcal/mol, ΔE -10.9 ± 0.8 kcal/mol  (addition)
* NCC[SiH2]OCc1ccco1, activation energy 38.8 ± 0.8 kcal/mol, ΔE -40.2 ± 0.8 kcal/mol  (addition)
* NCC[SiH2][C@@H]1C=C[C@@H](C=O)O1, activation energy 43.1 ± 0.8 kcal/mol, ΔE -2.7 ± 0.8 kcal/mol  (addition)
* NCC[SiH2]C1C=C(C=O)OC1, activation energy 66.3 ± 0.8 kcal/mol, ΔE -10.7 ± 0.8 kcal/mol  (addition)
* NCC[SiH2]O/C=C1/CC=CO1, activation energy 66.7 ± 0.8 kcal/mol, ΔE -24.4 ± 0.8 kcal/mol  (addition)
* O=CC1=CC(NCC[SiH3])CO1, activation energy 66.8 ± 0.8 kcal/mol, ΔE +1.4 ± 0.8 kcal/mol  (addition)
* O/C=C1\OC=CC1NCC[SiH3], activation energy 67.7 ± 0.8 kcal/mol, ΔE +8.8 ± 0.8 kcal/mol  (addition)

C=C(C(O)NN)C(C)(Br)Br
* C=C(C=O)C(C)(Br)Br.NN, activation energy 41.0 ± 0.7 kcal/mol, ΔE +14.4 ± 0.7 kcal/mol
* Br.C=C(Br)C(=C)C(O)NN, activation energy 50.9 ± 2.1 kcal/mol, ΔE +18.9 ± 0.8 kcal/mol  (loss of hydrogen bromide)
* C=CC(C)(Br)Br.NNC=O, activation energy 67.5 ± 0.8 kcal/mol, ΔE -1.0 ± 0.7 kcal/mol
* C=C([C-](O)N[NH3+])C(C)(Br)Br, activation energy 72.4 ± 0.7 kcal/mol, ΔE +67.1 ± 0.7 kcal/mol  ([1,3] hydrogen shift)